Computed reactions and barriers (electronic energies, gas phase; relative to the pair in contact; products in contact; closed-shell steps only; machine-learned potential)

O=C=[CH:1]F.[O+]#C[CH3:2]>>O=C=[CH2:2].[O+]#C[CH2:1]F
broken C2–H3; formed C1–H3
Ea = 50 ± 2 kJ/mol, energy change 0 ± 2 kJ/mol

C[C:3]#[O+:4].F[CH:1]=C=[O:2]>>C[C:3]([O:2]C#[C:1]F)=[OH+:4]
broken C1–H5; formed O2–C3, H5–O4
Ea = 179 ± 2 kJ/mol, energy change 92 ± 2 kJ/mol

O=C=[CH:1]c1ccc(F)cc1.[O+]#C[CH3:2]>>O=C=[CH2:2].[O+]#C[CH2:1]c1ccc(F)cc1
broken C2–H3; formed C1–H3
Ea = 61 ± 4 kJ/mol, energy change 25 ± 4 kJ/mol

C(O[CH3:3])=[C:1]=[O:2].C[C:4]#[O+]>>C[C:4](=O)[O:2]/[CH:1]=C/[O+]=[CH2:3]
broken C3–H5; formed C1–H5, O2–C4
Ea = 74 ± 1 kJ/mol, energy change -79 ± 1 kJ/mol

CO[CH:1]=[C:2]=[O:3].C[C:4]#[O+]>>C[O+]=[C:1]=[CH:2][O:3][C:4](C)=O
broken C1–H5; formed C2–H5, O3–C4
Ea = 120 ± 1 kJ/mol, energy change 0 ± 1 kJ/mol

COC=C=[O:1].[O+]#C[CH3:2]>>COC=C=[OH+:1].O=C=[CH2:2]
broken C2–H3; formed O1–H3
Ea = 154 ± 1 kJ/mol, energy change 112 ± 1 kJ/mol

O=C=C[N+](=O)[O-:1].[O+]#[C:3][CH3:2]>>O=C=C[N+](=O)[O:1][CH3:2].[O+]#[C-:3]
broken C2–C3; formed O1–C2
Ea = 270 ± 3 kJ/mol, energy change 35 ± 3 kJ/mol